Isomers, calculated energies in eV (gas phase, no zero-point energy; best shapes found; ±0.02 eV)

CC[C@]1(C)S[C@]1(C)N ≈ CC[C@]1(C)S[C@@]1(C)N < CCC(C)(S)C(C)=N < CC[C@]1(C)SC[C@@H]1N < C=C(N)C(C)(S)CC
0.00, 0.00, 0.05, 0.18, 0.19

CCC1CP(C)C1 < C=C(CC)CPC < CC[C@H]1C[C@H]1PC
0.00, 0.21, 0.53